Calculated reaction energies (gas phase, electronic energies; reactants and products apart; ±9 kJ/mol)

Start: FNC1C=N1.[C-]#[N+]C(=O)N=S
- F.O=C(N=S)N=C=NC1C=N1: energy change -305 kJ/mol
- O/C(=N/[S-])[N+]#CN(F)C1C=N1: energy change -12 kJ/mol  (addition)